Isomers, calculated energies in kcal/mol (gas phase, electronic energies; best shapes found; machine-learned potential, ±0.6 kcal/mol)

CC#C/C(O)=C/C(C)=N  0.0
CC#CC(=O)CC(C)=N  3.8
C=C=C=C(O)CC(C)=N  22.5

CC1(C)CC(=O)NO1  0.0
C=C(C)CC(=O)NO  10.7
CC1(C)CC(=O)N1O  12.0
C=C(C)/C=C(/O)NO  32.3

C=C(NC)C(CC)OC  0.0
CCC(OC)/C(C)=N\C  1.1
C[NH2+][C-]1CCCC1OC  48.6
C=C([NH2+]C)[C-](CC)OC  62.2

CC(=N)/N=C(/C)CO  0.0
CC(C)=N/C(C)=N/O  27.2
CC1=NC(C)CON1  29.1
CC(C)=N/C(C)=[NH+]\[O-]  36.2
C=C(C)/N=C(/C)NO  39.1
C=C(C)NC(=C)NO  47.2